Isomers by computed energy, kcal/mol (gas phase, electronic energies; best shapes found)

C=NC(O)/C=C(\C)N(C)C < C=C(C(O)/C=N\C)N(C)C < C=C([C@H]1[C@H](O)N1C)N(C)C
0.0, 5.0 ± 0.7, 15.3 ± 0.7

CCC1=CC(N)=CC1 < CCC1=CC=C(N)C1 < CCC1C=CC=C1N < CCC1C=CC(N)=C1 < NC1=C[C@H]2CC[C@H]2C1
0.0, 0.9 ± 0.6, 2.2 ± 0.6, 2.5 ± 0.6, 7.9 ± 0.6

CC1=C(N)C(C)C(N)=NC1 < CC1=CC(=N)C(C)C1(N)N < C=C(C)C(N)(N)C(C)C#N < C=C1CC(=N)C(C)C1(N)N < C=C(C)[C@]1(N)NC(=N)[C@H]1C < CC=C=NCC(C)=C(N)N
0.0, 4.4 ± 0.7, 10.1 ± 0.7, 10.8 ± 0.7, 23.5 ± 0.7, 36.5 ± 0.7

C/N=C/C(C)=O < C=C(O)/C=N/C < CN=C=C(C)O < C[NH+]=C=C(C)[O-]
0.0, 4.7 ± 0.4, 26.9 ± 0.4, 31.9 ± 0.4

BN(C=O)CCC#N < [BH3-]N(C#[O+])CCC#N < [BH3-][N+](=C)C(=O)N=C=C
0.0, 38.7 ± 0.6, 68.0 ± 0.6

C=CC=O < C1[C@H]2O[C@@H]12 < [C]1CCO1
0.0, 57.5 ± 0.2, 62.4 ± 0.2